Isomers, calculated energies in kcal/mol (gas phase, electronic energies; best shapes found; from a machine-learned potential, ±0.7 kcal/mol)

CC/C(C(=O)F)=C1\NC[SiH2]1  0
CC[C@@H]1C2=NC[Si@@H]2O[C@@H]1F  8
CCC(C(=O)F)C1=NC[SiH2]1  8
CC/C(C1=NC[SiH2]1)=C(/O)F  16
CCC(/C=[N+]1\C[SiH-]1)C(=O)F  29
C=NC(=[SiH2])C(CC)C(=O)F  32

---

C=C(OCC)C(C)(N)C(=S)Cl  0
CCO[C@@]1(C)N[C@]1(C)C(=S)Cl  8
C=C(OCC)C([CH2-])([NH3+])C(=S)Cl  61

---

C=C/C(C)=N\N  0
C/C=C(/C)N=N  3
C=C[C-](C)[NH+]=N  18

---

CC(C)N(N)C(=O)O  0
CC1CC(O)(O)N1N  29
CC(C)N1NC1(O)O  36

---

Nc1ccc(N(Br)C(=O)O)cc1  0
NC1=CC2OC(=O)N(Br)C2=CC1  22
NC1=C[C@@H]2OC(=O)N(Br)[C@H]2C=C1  31

---

C=C(C)CCC(=O)CP  0
C=C(C)COC(=C)CP  20
C=C(C)[CH-]/[O+]=C(\C)CP  58